Loss of propene, calculated barrier and reaction energy (gas phase, electronic energies; products apart, ions in contact; closed-shell steps only; machine-learned potential)

(barrier, reaction energy; kJ/mol)
CCC/C(=C\C#N)CC → C=CC.CC/C=C\C#N: 308 ± 3, 113 ± 3
CCCOP(=O)([O-])OC → C=CC.COP(=O)([O-])O: 187 ± 3, 24 ± 3
CC(CCl)C(O)=S → C=CC.OC(=S)Cl: 303 ± 9, 127 ± 2
C=C=C(S)N(C)C(C)C → C=C/C(S)=N\C.C=CC: 211 ± 3, 3 ± 3
CCCSONCO → C=CC.OCNOS: 250 ± 3, 119 ± 2
CCCC(=C=CS)C(C)O → C=CC.CC(O)C#CCS: 243 ± 3, 119 ± 3